[1,3] hydrogen shift, calculated barrier (gas phase, no zero-point energy; closed-shell steps only; from a machine-learned potential)

barrier in kJ/mol
O=C(O)CC(=O)CC1CC1 → O=C(O)C/C(O)=C/C1CC1: 309 ± 2
CC(=O)CO → C=C(O)CO: 296 ± 1
CN(C)C(=O)CC(C)(C)C → C[NH+](C)/C([O-])=C/C(C)(C)C: 288 ± 3
C/C(=N/C#N)C(=O)Cl → C=C(NC#N)C(=O)Cl: 291 ± 2
C=C(O)[SiH2]C(C)=O → CC(=O)[SiH2]C(C)=O: 272 ± 2
CS(=O)(=O)CC(=O)C1CO1 → CS(=O)(O)=CC(=O)C1CO1: 265 ± 3
CS(=O)C/C=C/CCl → [CH2-][S+](O)C/C=C/CCl: 211 ± 2
CNCC1CCCC1=O → CNCC1CCC=C1O: 324 ± 3
O=C(NO)/C(O)=C\O → O=C(CO)C(=O)NO: 303 ± 2
CS/N=C(\C)C(C)O → CSN/C(C)=C(\C)O: 286 ± 2